Easiest reactions found, calculated (gas phase, electronic energies; products apart)

Start: C=CCC(C)C#N
  C=CCN=C=CC   barrier 2.30 ± 0.02 eV   ΔE = 1.43 ± 0.02 eV
  C=CC.C=CC#N   barrier 2.54 ± 0.02 eV   ΔE = 1.09 ± 0.02 eV
  C=C=C.CC=C=N   barrier 3.64 ± 0.02 eV   ΔE = 2.69 ± 0.02 eV
  C=CCC=C.[C-]#[NH+]   barrier 4.20 ± 0.02 eV   ΔE = 2.06 ± 0.02 eV
  CC1C=CCC1=N   barrier 4.97 ± 0.09 eV   ΔE = -0.03 ± 0.02 eV